Lowest calculated barriers found (gas phase, no zero-point energy; reactants and products apart; closed-shell steps only)

**C=C1C(CC)CCN1NC**
→ C=N.CCC1CCN=C1C: activation energy 40.1 ± 0.7 kcal/mol   reaction energy -8.5 ± 0.7 kcal/mol
→ C=CC(CC)/C(C)=N/NC: activation energy 79.6 ± 2.1 kcal/mol   reaction energy 6.2 ± 0.7 kcal/mol
**CP(C)N=C(O)O**
→ CP(C)NC(=O)O: activation energy 31.9 ± 0.5 kcal/mol   reaction energy -17.3 ± 0.5 kcal/mol  ([1,3] hydrogen shift)
→ C.C/P=N/C(=O)O: activation energy 47.1 ± 0.5 kcal/mol   reaction energy 21.6 ± 0.5 kcal/mol  (loss of methane)
**C#C/N=C1\NPC(C)(CC)O1**
→ C=C=NC1=NPC(C)(CC)O1: activation energy 34.8 ± 0.8 kcal/mol   reaction energy -4.6 ± 0.8 kcal/mol  ([1,5] hydrogen shift)
→ C#C/N=C(/O)NPC(=C)CC: activation energy 58.8 ± 0.8 kcal/mol   reaction energy 12.0 ± 0.8 kcal/mol
→ C=C=NC1=[NH+][P-]C(C)(CC)O1: activation energy 63.6 ± 0.8 kcal/mol   reaction energy 16.8 ± 0.8 kcal/mol  ([1,6] hydrogen shift)
→ CCC1(C)OC(=N)N=C=CP1: activation energy 80.9 ± 0.8 kcal/mol   reaction energy 13.4 ± 0.8 kcal/mol  ([1,5] shift of a group)
→ C#C/[NH+]=C1\N[P-]C(C)(CC)O1: activation energy 82.0 ± 0.8 kcal/mol   reaction energy 31.6 ± 0.8 kcal/mol  ([1,4] hydrogen shift)
**C=C1NC(C)([SiH3])NCO1**
→ C=NC(C)([SiH3])NC(C)=O: activation energy 43.5 ± 0.6 kcal/mol   reaction energy -20.6 ± 0.6 kcal/mol
→ C=C([SiH3])NCOC(C)=N: activation energy 46.1 ± 0.8 kcal/mol   reaction energy -5.6 ± 0.7 kcal/mol
→ CC(=N)OC/N=C(\C)[SiH3]: activation energy 50.0 ± 0.7 kcal/mol   reaction energy -2.3 ± 0.7 kcal/mol
→ C=C([SiH3])NC(=C)OCN: activation energy 74.2 ± 0.6 kcal/mol   reaction energy 10.8 ± 0.6 kcal/mol
**C=C(S)NCC.C=NC(=O)F**
→ C=NC(O)(F)C/C(S)=N\CC: activation energy 28.2 ± 0.8 kcal/mol   reaction energy -12.1 ± 0.8 kcal/mol  (addition)
→ C=C(S)NCCC/N=C(\O)F: activation energy 47.6 ± 0.8 kcal/mol   reaction energy -10.6 ± 0.8 kcal/mol  (addition)
**C=CC(CC)/N=C/S**
→ C=CC(CC)NC=S: activation energy 28.3 ± 0.6 kcal/mol   reaction energy -10.8 ± 0.6 kcal/mol  ([1,3] hydrogen shift)
→ C/C=C/CC.N#CS: activation energy 45.4 ± 0.6 kcal/mol   reaction energy 5.6 ± 0.6 kcal/mol
→ CC[C@@H]1[C@@H](C)N1C=S: activation energy 45.4 ± 0.6 kcal/mol   reaction energy 4.3 ± 0.6 kcal/mol
→ C/C=C/N=C/S.C=C: activation energy 57.5 ± 0.6 kcal/mol   reaction energy 21.8 ± 0.6 kcal/mol  (loss of ethylene)
→ C=C.C=C/C=N/CS: activation energy 58.5 ± 0.6 kcal/mol   reaction energy 27.2 ± 0.6 kcal/mol  (loss of ethylene)
→ CCC1=NC(S)CC1: activation energy 66.2 ± 0.6 kcal/mol   reaction energy -22.4 ± 0.6 kcal/mol
**CC1=C(Br)OC(C)CN1**
→ C=CC.CC(=N)C(=O)Br: activation energy 45.0 ± 0.7 kcal/mol   reaction energy 11.1 ± 0.6 kcal/mol  (retro-[4+2] cycloaddition)
→ C=N/C(C)=C(/Br)OCC: activation energy 107.0 ± 0.6 kcal/mol   reaction energy 21.3 ± 0.6 kcal/mol
**CON(C#N)OC(C)=O**
→ C=O.CC(=O)ON=C=N: activation energy 37.6 ± 0.6 kcal/mol   reaction energy -13.9 ± 0.6 kcal/mol  (loss of formaldehyde)
→ COC(C)=O.N#CN=O: activation energy 68.9 ± 0.7 kcal/mol   reaction energy -5.8 ± 0.6 kcal/mol
**CCC(S)(CF)C1=CCN1**
→ C=CC(=N)C(S)(CC)CF: activation energy 30.7 ± 0.7 kcal/mol   reaction energy -16.9 ± 0.7 kcal/mol  (ring opening)
→ CC/C(=C\F)C1=CCN1.S: activation energy 59.5 ± 2.1 kcal/mol   reaction energy 17.1 ± 0.7 kcal/mol  (loss of hydrogen sulfide)
→ CCC(=S)C1=CCN1.CF: activation energy 78.0 ± 2.1 kcal/mol   reaction energy 18.4 ± 0.7 kcal/mol  (loss of fluoromethane)
**NOCC1=COC(Cl)O1**
→ C=C1COC(Cl)O1.N=O: activation energy 46.2 ± 0.7 kcal/mol   reaction energy 21.4 ± 0.6 kcal/mol
**C=CCOC(C)O**
→ C=CC.CC(=O)O: activation energy 45.6 ± 0.3 kcal/mol   reaction energy -15.1 ± 0.3 kcal/mol  (loss of propene)
→ C=CCO.CC=O: activation energy 46.1 ± 0.3 kcal/mol   reaction energy 13.6 ± 0.3 kcal/mol  (loss of acetaldehyde)
→ C[C@@H]1OC[C@@H](C)O1: activation energy 56.6 ± 0.3 kcal/mol   reaction energy -12.4 ± 0.3 kcal/mol
→ C=CCOC=C.O: activation energy 68.6 ± 0.3 kcal/mol   reaction energy 19.0 ± 0.3 kcal/mol  (loss of water)
→ CC(O)OC1CC1: activation energy 74.9 ± 2.0 kcal/mol   reaction energy 5.3 ± 0.3 kcal/mol
→ C=C=C.CC(O)O: activation energy 82.5 ± 0.3 kcal/mol   reaction energy 24.6 ± 0.3 kcal/mol
→ C.C=CCOC=O: activation energy 83.9 ± 0.3 kcal/mol   reaction energy -1.0 ± 0.3 kcal/mol  (loss of methane)
**C=CN(OC)C(CC)NS**
→ C/C=N/OC.CC/C=N\S: activation energy 46.7 ± 0.7 kcal/mol   reaction energy 4.5 ± 0.7 kcal/mol